NCC1CS1 with 7 partners: lowest computed barriers found (electronic energies, gas phase; reactants and products apart; closed-shell steps only; from a machine-learned potential, ±0.4 kcal/mol)

barrier and reaction energy in kcal/mol
borane → NCC1C2[BH2-][S+]21.[H][H]   14.7   -9.5
N,N-dimethylvinylamine → C[N+](C)=CCCC([S-])CN   25.1   15.9
silane → [H][H].[SiH3]NCC1CS1   42.6   -6.4
hydrogen chloride → NCC(S)CCl   43.9   -16.4
ammonia → NCC(S)CN   47.0   -11.6
1,3-butadiene → C=CCCNCC1CS1   51.7   -13.6
ethanol → CC=O.NCCCS   56.1   -7.2